Lowest calculated barriers found (gas phase, no zero-point energy; products apart, ions in contact; from a machine-learned potential)

reactant: CC[C@@H]1O/C(=C\Br)N=C[C@@H]1C
product: C/C=C/C(C)/C=N\C(=O)CBr
barrier: 50.0 ± 0.8 kcal/mol
reaction energy: -0.5 ± 0.8 kcal/mol

reactant: CC[C@@H]1O/C(=C\Br)N=C[C@@H]1C
product: CCC1OC(CBr)=NC=C1C
barrier: 61.4 ± 0.8 kcal/mol
reaction energy: -10.8 ± 0.8 kcal/mol

reactant: CC[C@@H]1O/C(=C\Br)N=C[C@@H]1C
product: C/C=C\N=C=CBr.CCC=O
barrier: 67.5 ± 0.8 kcal/mol
reaction energy: 41.9 ± 0.8 kcal/mol

reactant: CC[C@@H]1O/C(=C\Br)N=C[C@@H]1C
product: CCC(O)/C(C)=C\N=C=CBr
barrier: 71.3 ± 0.8 kcal/mol
reaction energy: 26.3 ± 0.8 kcal/mol

reactant: CC[C@@H]1O/C(=C\Br)N=C[C@@H]1C
product: CC[C@@H]1O[C@]2(CBr)C[C@H]1C=N2
barrier: 95.7 ± 2.1 kcal/mol
reaction energy: -5.7 ± 0.8 kcal/mol

reactant: CC[C@@H]1O/C(=C\Br)N=C[C@@H]1C
product: CCC(=O)C(C)/C=N\C=C\Br
barrier: 95.9 ± 0.8 kcal/mol
reaction energy: 6.1 ± 0.8 kcal/mol

reactant: CC[C@@H]1O/C(=C\Br)N=C[C@@H]1C
product: C[C@H]1C=N[C@@]2(CBr)CC[C@@H]1O2
barrier: 96.8 ± 0.8 kcal/mol
reaction energy: -15.3 ± 0.8 kcal/mol

---

reactant: CP(C)CC(C(=O)[O-])c1ccncc1
product: CP(C)CC=C1C=C[N-]C=C1.O=C=O
barrier: 22.1 ± 1.0 kcal/mol
reaction energy: 21.9 ± 1.0 kcal/mol

reactant: CP(C)CC(C(=O)[O-])c1ccncc1
product: CP(C)C/C(=C(\[O-])O)c1ccncc1
barrier: 53.3 ± 1.0 kcal/mol
reaction energy: 7.9 ± 1.0 kcal/mol

reactant: CP(C)CC(C(=O)[O-])c1ccncc1
product: CP(C)/C=C\C(=O)[O-].c1ccncc1
barrier: 76.5 ± 1.0 kcal/mol
reaction energy: 22.7 ± 1.0 kcal/mol

reactant: CP(C)CC(C(=O)[O-])c1ccncc1
product: CP(C)CO/C([O-])=C\c1ccncc1
barrier: 80.8 ± 1.0 kcal/mol
reaction energy: 23.1 ± 1.0 kcal/mol

---

reactant: C#CCC(O)(CS)SCN
product: C#CCC(O)(S)CS.C=N
barrier: 47.4 ± 0.7 kcal/mol
reaction energy: 22.2 ± 0.7 kcal/mol

reactant: C#CCC(O)(CS)SCN
product: C=C1CC(O)(SCN)CS1
barrier: 63.0 ± 0.7 kcal/mol
reaction energy: -30.7 ± 0.7 kcal/mol

reactant: C#CCC(O)(CS)SCN
product: C#C/C=C(/O)CS.NCS
barrier: 65.7 ± 0.7 kcal/mol
reaction energy: 17.4 ± 0.7 kcal/mol

---

reactant: CO/C(C[SiH3])=C(/C)N
product: C=C=C(C)N.CO[SiH3]
barrier: 48.7 ± 0.6 kcal/mol
reaction energy: 10.6 ± 0.6 kcal/mol

reactant: CO/C(C[SiH3])=C(/C)N
product: C=C(N)C(=C)OC.[SiH4]
barrier: 59.8 ± 0.6 kcal/mol
reaction energy: 26.7 ± 0.6 kcal/mol

reactant: CO/C(C[SiH3])=C(/C)N
product: CC(=N)C(C)(O)C[SiH3]
barrier: 67.7 ± 0.6 kcal/mol
reaction energy: -18.0 ± 0.6 kcal/mol

reactant: CO/C(C[SiH3])=C(/C)N
product: COC1=C(N)C[SiH2]C1.[H][H]
barrier: 80.4 ± 0.6 kcal/mol
reaction energy: 9.9 ± 0.6 kcal/mol

reactant: CO/C(C[SiH3])=C(/C)N
product: C/C(N)=C1\C[SiH2]CO1.[H][H]
barrier: 81.5 ± 0.6 kcal/mol
reaction energy: 14.1 ± 0.6 kcal/mol

reactant: CO/C(C[SiH3])=C(/C)N
product: COC(C[SiH3])C(C)=N
barrier: 82.2 ± 0.6 kcal/mol
reaction energy: -1.6 ± 0.6 kcal/mol

reactant: CO/C(C[SiH3])=C(/C)N
product: C.COC(=C=N)C[SiH3]
barrier: 108.8 ± 2.1 kcal/mol
reaction energy: 32.7 ± 0.6 kcal/mol

---

reactant: CSCCN1C=C1
product: C1=NC1.C=CSC
barrier: 29.0 ± 0.5 kcal/mol
reaction energy: -14.5 ± 0.5 kcal/mol

reactant: CSCCN1C=C1
product: CSC/C=[N+]1/[CH-]C1
barrier: 51.2 ± 0.6 kcal/mol
reaction energy: 0.3 ± 0.5 kcal/mol

---

reactant: COC1(C)C=NCCC1=S
product: C=O.CC1=C(S)CCN=C1
barrier: 41.0 ± 0.7 kcal/mol
reaction energy: 7.2 ± 0.7 kcal/mol

reactant: COC1(C)C=NCCC1=S
product: C=O.CC1=CNCCC1=S
barrier: 51.4 ± 0.7 kcal/mol
reaction energy: -0.3 ± 0.7 kcal/mol

reactant: COC1(C)C=NCCC1=S
product: C=N[C@@H]1SC(=C)[C@]1(C)OC
barrier: 55.4 ± 0.7 kcal/mol
reaction energy: 18.3 ± 0.7 kcal/mol

reactant: COC1(C)C=NCCC1=S
product: CC1=CN=CCC1=S.CO
barrier: 61.1 ± 0.7 kcal/mol
reaction energy: 5.8 ± 0.7 kcal/mol

reactant: COC1(C)C=NCCC1=S
product: C=C1C=NCCC1=S.CO
barrier: 64.2 ± 0.7 kcal/mol
reaction energy: 11.7 ± 0.7 kcal/mol